Isomers by computed energy, eV (gas phase, no zero-point energy; best shapes found; machine-learned potential, ±0.03 eV)

isomer,energy
C1NC2C[BH-]3C4C1=C(C2)[O+]34,0.00
[BH2-]1CC2C=C3OC=C3C[NH+]12,0.33
BCC1C=C=C(C=O)CN1,0.86
BCC1C=C2OC=C2CN1,0.90
BCC(/C=C1\C=CO1)N=C,1.22

isomer,energy
CCNC(C#N)=C(C)C,0.00
C=C(C)/C(C=N)=N\CC,0.75
C=C(C)C(=C=N)NCC,1.28
CC[N-]C(C#[NH+])=C(C)C,2.82

isomer,energy
CCNC(=O)[C@H]1CC[C@H]1C,0.00
CC/N=C(\O)[C@H]1CC[C@H]1C,0.70
CCN/C(O)=C1\CCC1C,1.21

isomer,energy
CC(=O)/C=C(\[O-])CC1CCC1,0.00
CC(=O)C/C([O-])=C/C1CCC1,0.64
CC(=O)C1CCC[CH-]CC1=O,1.53

isomer,energy
C/N=N/C=C\C#N,0.00
CN1[C]N=CC=N1,0.98
CN1N=CC2N=C21,2.11

isomer,energy
CNC(O)(C=O)/C(N)=C/F,0.00
CN[C@]1(O)C(=N)[C@@H](F)[C@H]1O,0.48
CN[C@]1(O)/C(=C/F)N[C@H]1O,0.73